Calculated reactions, lowest barriers found (gas phase, no zero-point energy; reactants and products apart; closed-shell steps only)

Reactions of C/N=C\CN.C[Si@]12C[C@H]1C2

| product | barrier (kJ/mol) | reaction energy (kJ/mol) | kind |
|---|---|---|---|
| C=CC/[Si](C)=[N+](/C)[CH-]CN | 32 ± 3 | -66 ± 3 |  |

Reactions of C[C@@H]1CCC(=N)[C@H]1NN

| product | barrier (kJ/mol) | reaction energy (kJ/mol) | kind |
|---|---|---|---|
| CC1CCC(N)=C1NN | 223 ± 3 | +13 ± 3 |  |
| CC1CCC(=N)C1=N.N | 261 ± 3 | -56 ± 3 | loss of ammonia |
| CC[C@@H](C)[C@@H](C#N)NN | 404 ± 3 | +12 ± 3 |  |

Reactions of C=C(C)OCC(=S)Br

| product | barrier (kJ/mol) | reaction energy (kJ/mol) | kind |
|---|---|---|---|
| C=C(Br)SCC(C)=O | 88 ± 2 | -61 ± 2 | [3,3] sigmatropic shift |
| CC1(Br)CC(=S)CO1 | 94 ± 2 | -95 ± 2 |  |
| C[C@@]12C[C@@](Br)(CO1)S2 | 105 ± 2 | -37 ± 2 |  |
| CC(C)=[O+]/C=C(/[S-])Br | 194 ± 2 | +100 ± 2 | [1,4] hydrogen shift |
| Br.C=C(C)OC=C=S | 214 ± 2 | +117 ± 2 | loss of hydrogen bromide |
| C=C(C)O/C=C(/S)Br | 242 ± 2 | +10 ± 2 | [1,3] hydrogen shift |

Reactions of C/N=C1\CCCC1O

| product | barrier (kJ/mol) | reaction energy (kJ/mol) | kind |
|---|---|---|---|
| CN[C@@]12CCC[C@@H]1O2 | 168 ± 2 | +56 ± 2 |  |
| C/N=C1/C=CCC1.O | 303 ± 2 | +43 ± 2 | loss of water |
| C=CC/C(=C/O)NC | 364 ± 9 | +100 ± 2 |  |
| CCCC=O.[C-]#[N+]C | 367 ± 2 | +131 ± 2 |  |